Isomers, calculated energies in kcal/mol (gas phase, electronic energies; best shapes found; machine-learned potential, ±0.6 kcal/mol)

BOCC(N)(O)C(=N)C=C < BOC/C(N)=C(/C=C)NO < BOCC(=N)/C(=C\C)NO
0, 40, 41

CN=C=NC#N < C=N/C=N/C#N < N#CNC1=NC1 < N=C=NC1=NC1
0, 4, 25, 33

N/N=C(\C[SiH3])C(F)=S < N/N=C/C([SiH3])=C(/F)S < CC([SiH3])(N=N)C(F)=S < NN1CC1([SiH3])C(F)=S
0, 8, 13, 27

Fc1cc[nH]c1 < FC1=CC=NC1 ≈ FC1=CCN=C1
0, 12, 12

NC1=C(S)C(Br)(Br)C(F)S1 < N[C@@]1(Br)S[C@@H](F)C(Br)=C1S < [NH2+]=C1S[C@@H](F)C(Br)(Br)[C@@H]1[S-]
0, 3, 19

O=C/C=C\CC(=O)C=O < O=C1CC(/C=C\O)C1=O < O=C1CC(/C=C/O)C1=O < O=C=C1CC=CC(O)O1 < O=C=C(O)C/C=C\C=O < O=C=C=C/C=C\C(O)O < O=C=C1CC[C@@H]2O[C@@H]2O1
0, 4, 7, 11, 17, 23, 24

CCC1=C(S)C(C)S1 < C/C=C\[C@@]1(S)S[C@H]1C < CC=C=C(S)C(C)S < CCC1=C(C(C)S)S1
0, 6, 18, 29

C/C(N)=C/C(=O)C(=S)CO < CC(=N)/C=C(\O)C(=S)CO < CC(=N)[C@@H]1C(=O)[C@@]1(S)CO
0, 6, 39

C=N/C(F)=C(/C)C(=O)F < C=C(C(=O)F)C1(F)CN1 < CC1(C(=O)F)N=C1CF < CC(F)(C(=O)F)C1=NC1 < C[C@@]1(C(=O)F)N2C[C@@]21F < C/C(=C(/O)F)C1(F)C=N1
0, 12, 18, 24, 31, 36

C=CN(CC=O)CCOP < C=COC/C=N/CCOP < C=CO/C=C/NCCOP
0, 7, 13